Calculated reactions and barriers (gas phase, no zero-point energy; products apart; from a machine-learned potential, ±0.8 kcal/mol)

reactant: COC#COC(=[O:1])[CH:2](S)[CH2:3][OH:4]
product: COC#CO/C([OH:1])=[CH:2]/S.[CH2:3]=[O:4]
bonds: broken C2–C3, O4–H5; formed O1–H5
reaction energy: 42.2 kcal/mol
barrier: 49.4 kcal/mol

reactant: O=C(O[C:2]#CO[CH3:1])C(S)CO
product: O=C(O/[CH:2]=[C-]/[O+]=[CH2:1])C(S)CO
bonds: broken C1–H3; formed C2–H3
reaction energy: 30.7 kcal/mol
barrier: 58.2 kcal/mol

reactant: COC#COC(=[O:1])[CH:2](S)CO
product: COC#CO/C([OH:1])=[C:2](\S)CO
bonds: broken C2–H3; formed O1–H3
reaction energy: 22.9 kcal/mol
barrier: 79.8 kcal/mol